Isomers by computed energy, kcal/mol (gas phase, no zero-point energy; best shapes found)

NCN1SCC2=C1CCC2=S < NCN1SCC2=C(S)CC=C21 < NCN1SCC2=C1CC=C2S
0, 13 ± 1, 14 ± 1

CC1(C(=O)Cl)CC(=S)N1 < C/C(=C/C(=N)S)C(=O)Cl < CC1(C(=O)Cl)C=C(S)N1 < CC1(C(=O)Cl)C=C([S-])[NH2+]1 < C[C@@]12NC(=S)[C@@H]1[C@@]2(O)Cl < C[C@@]12N=C(S)[C@@H]1[C@@]2(O)Cl
0, 6 ± 1, 22 ± 1, 30 ± 1, 33 ± 1, 49 ± 1

O[C@@H]1CNCC[C@]1(F)Cl < FC1(Cl)CCNCOC1 < C=NCCC(F)(Cl)CO
0, 10 ± 1, 17 ± 1

C=C(C)/C=C/C(=O)NC < C/N=C1\C=CC(C)(C)O1 < C=NC(=O)/C=C/C(C)C < C/N=C(/O)C=C=C(C)C < CC(C)=CC1C(=O)N1C
0, 6 ± 1, 13 ± 1, 28 ± 1, 36 ± 1

CC1=CC[C@@](C)(C(N)=O)[C@H]1S < C[C@]12CC[C@](C)(OC1=N)[C@@H]2S < CC1=CC[C@@](C)(C(=N)O)[C@H]1S < C/C(C=S)=C/CC(C)C(N)=O < C/C=C/CC(C)(C=S)C(N)=O < CC1=C(N)OC(/C(C)=C/S)C1 < C/C(C=S)=C/C/C(C)=C(\N)O
0, 6 ± 1, 12 ± 1, 15 ± 1, 20 ± 1, 31 ± 1, 38 ± 1

N[C@@H]1OCCC(=O)[C@@H]1P < N/C=C(/P)C(=O)CCO < N=C/C(P)=C(\O)CCO
0, 1 ± 1, 8 ± 1

C=C1C(=S)C(CC)=C1O < C=C/C(O)=C1/C(=S)C1C < C=C=C(O)C(=C=S)CC
0, 22 ± 1, 23 ± 1

N=C1CCS(=O)C1 < CS(=O)CCC#N < [CH2-][S+]1CCC(=N)O1 < CS(=O)CC=C=N < C[S+](O)[CH-]CC#N < [CH2-][S+](O)CCC#N < [CH2-][S+](C)OCC#N
0, 1 ± 1, 22 ± 1, 26 ± 1, 28 ± 1, 29 ± 1, 39 ± 1

C[C@@H]1CC=CC[C@@]12CO2 < C1=CCC2(CCC1)CO2 < C=CC/C=C(/C=C)CO < C=CC/C=C(\C=C)CO < C=CCCC1(C=C)CO1 < C=CCC[C-](C=C)[O+]=C
0, 5 ± 1, 13 ± 1, 14 ± 1, 25 ± 1, 63 ± 2

CC(O)(F)C(=N)C(O)=S < C/C(F)=C(/NO)C(O)=S < CC(F)/C(=[NH+]\O)C(=O)[S-] < C=C(F)/C(NO)=C(/O)S
0, 46 ± 1, 51 ± 1, 59 ± 1